Loss of formaldehyde, calculated reaction energy and barrier (gas phase, no zero-point energy; products apart; closed-shell steps only)

reaction energy, barrier in eV
COC(=O)OC → C=O.CO[C]O: 3.08 ± 0.01, 4.68 ± 0.01
COC(=O)OCSC → C=O.COC(=O)SC: 0.86 ± 0.02, 2.42 ± 0.03
COC(=O)COC(=O)OC → C=O.COC(=O)OCC=O: 1.56 ± 0.02, 3.69 ± 0.02
O=C1CN=C=C(F)C1CO → C=O.O=C1C=C(F)C=NC1: -1.30 ± 0.03, 1.73 ± 0.03
CP(C)COC(=O)OCCl → C=O.CP(C)COC(=O)Cl: 1.04 ± 0.03, 2.51 ± 0.03
COC(=O)OCCF → C=O.COC(=O)CF: 1.19 ± 0.02, 4.92 ± 0.02
C/C=C(/C=C(\C)CC)CCO → C=C(/C=C(\C)CC)CC.C=O: 0.84 ± 0.02, 1.89 ± 0.02
N#C/N=C\CCO → C/C=N\C#N.C=O: 0.75 ± 0.02, 3.98 ± 0.02
COC(=O)COC(=O)OC → C=O.COC(=O)CO[C]O: 3.10 ± 0.02, 4.81 ± 0.02
COC(=O)COC(=O)OCC(=O)O → C=O.O=C(O)COC(=O)OC[C]O: 3.70 ± 0.02, 4.66 ± 0.02